Calculated reactions and barriers (electronic energies, gas phase; products apart; closed-shell steps only)

CC1SN=CC(=[NH:2])[NH:1]1>>CC1SN=CC([NH2:2])=[N:1]1
broken N1–H3; formed N2–H3
Ea = 185 ± 2 kJ/mol, ΔE -11 ± 2 kJ/mol

CC1NC(=[NH:1])[CH:2]=NS1>>CC1NC([NH2:1])=[C:2]=NS1
broken C2–H3; formed N1–H3
Ea = 266 ± 2 kJ/mol, ΔE +182 ± 2 kJ/mol

C1=NS[CH:2]([CH3:1])[NH:3]C1=[NH:4]>>C(=N/S[CH:2]=[CH2:1])/C(=[NH:3])[NH2:4]
broken C1–H5, C2–N3; formed N4–H5
Ea = 290 ± 2 kJ/mol, ΔE +74 ± 2 kJ/mol

C[CH:4]=C=[C:3](CCN)[N:2]=[CH2:1]>>C[CH2:4]C#[C:3]CCN.[CH:1]#[N:2]
broken C1–H5, N2–C3; formed C4–H5
Ea = 189 ± 3 kJ/mol, ΔE +5 ± 3 kJ/mol

CC=C=C(CC[NH2:3])[N:2]=[CH2:1]>>CC=C=C1CC[NH:3][CH2:1][NH:2]1
broken N3–H4; formed C1–N3, N2–H4
Ea = 202 ± 3 kJ/mol, ΔE -58 ± 3 kJ/mol

CC=C=C(C[CH2:2]N)N=[CH2:1]>>CC=C=C(C[CH:2]=[NH2+])[N-][CH3:1]
broken C2–H3; formed C1–H3
Ea = 237 ± 9 kJ/mol, ΔE +217 ± 9 kJ/mol

C=NC(CCN)=[C:1]=C[CH3:2]>>C=N/C(CCN)=[CH:1]\C=[CH2:2]
broken C2–H3; formed C1–H3
Ea = 290 ± 3 kJ/mol, ΔE -60 ± 3 kJ/mol

C=NC(=C=CC)[CH2:1][CH2:2][NH2:3]>>C=NC(=C=CC)[CH:1]=[CH2:2].[NH3:3]
broken C1–H4, C2–N3; formed N3–H4
Ea = 292 ± 3 kJ/mol, ΔE +51 ± 3 kJ/mol

NCCC(=C=[CH:2][CH3:3])N=[CH2:1]>>NCC/C(C#[CH:2])=N/[CH2:1][CH3:3]
broken C2–C3; formed C1–C3
Ea = 301 ± 3 kJ/mol, ΔE -16 ± 3 kJ/mol

CS[C@@:1]1([F:2])SN[C@@H]1[SH:3]>>CS[C@@:1]12SN[C@@H]1[S:3]2.[FH:2]
broken C1–F2, S3–H4; formed C1–S3, F2–H4
Ea = 129 ± 2 kJ/mol, ΔE +54 ± 2 kJ/mol

CS[C@@]1(F)S[NH:1][C@@H]1[SH:2]>>CS[C@@]1(F)S[NH2+:1][C@@H]1[S-:2]
broken S2–H3; formed N1–H3
Ea = 132 ± 2 kJ/mol, ΔE +85 ± 2 kJ/mol

C1CCC2=C(C1)[CH2:1][CH2:2][O:3]2>>C1CC/C(=[CH:1]/[CH3:2])C(=[O:3])C1
broken C1–H4, C2–O3; formed C2–H4
Ea = 286 ± 2 kJ/mol, ΔE -8 ± 2 kJ/mol

C1CC2=[C:3](C[CH2:2][CH2:1][CH2:4]2)O1>>C1CC(=[CH2:4])[CH:3](C[CH:2]=[CH2:1])O1
broken C1–C4, C2–H5; formed C3–H5
Ea = 386 ± 2 kJ/mol, ΔE +112 ± 2 kJ/mol

C1CC2=[C:2]([CH2:1]C1)[O:3]CC2>>C1CC(CC[OH:3])=[C:2]=[CH:1]C1
broken C1–H4, C2–O3; formed O3–H4
Ea = 386 ± 2 kJ/mol, ΔE +221 ± 2 kJ/mol

C1CC[C:1]2=C(C1)C[CH2:2][O:3]2>>C1CC[CH:1]=C(C[CH:2]=[O:3])C1
broken C1–O3, C2–H4; formed C1–H4
Ea = 417 ± 9 kJ/mol, ΔE +13 ± 2 kJ/mol

C[C:1]#C[CH2:2][C:3](C)(CN)[OH:4]>>C[C:3](CN)=[O:4].C[CH:1]=C=[CH2:2]
broken C2–C3, O4–H5; formed C1–H5
Ea = 205 ± 3 kJ/mol, ΔE +69 ± 3 kJ/mol

CC#C[CH2:1][C:2](C)(CN)[OH:3]>>CC#C/[CH:1]=[C:2](/C)CN.[OH2:3]
broken C1–H4, C2–O3; formed O3–H4
Ea = 282 ± 3 kJ/mol, ΔE +60 ± 3 kJ/mol

CC(CN)(C[C:2]#[C:1]C)[OH:3]>>CC1(CN)C/[C:2](=[CH:1]\C)[O:3]1
broken O3–H4; formed C1–H4, C2–O3
Ea = 334 ± 3 kJ/mol, ΔE -22 ± 3 kJ/mol

CC#C[CH2:1][C:2](C)(CN)[OH:3]>>CC#C[CH3:1].C[C:2](CN)=[O:3]
broken C1–C2, O3–H4; formed C1–H4
Ea = 368 ± 3 kJ/mol, ΔE +52 ± 3 kJ/mol

C/C=C(\C[C@:1]1(C)[CH2:2][O:3]1)[C@@H](C)O>>C/C=C(\C[C@@H:1](C)[CH:2]=[O:3])[C@@H](C)O
broken C1–O3, C2–H4; formed C1–H4
Ea = 258 ± 9 kJ/mol, ΔE -66 ± 2 kJ/mol

C/C=C(\C[C@@:1]1(C)O[CH2:2]1)[C@@H](C)O>>C/C=C(\C/[C:1](C)=[O+]\[CH2-:2])C(C)O
broken C1–C2
Ea = 264 ± 9 kJ/mol, ΔE +200 ± 2 kJ/mol

C[C@H](/[C:2](C[C@]1(C)CO1)=[CH:1]/C)[OH:3]>>C[C@@H]1[C@:2](C[C@]2(C)CO2)([CH2:1]C)[O:3]1
broken O3–H4; formed C1–H4, C2–O3
Ea = 303 ± 2 kJ/mol, ΔE +36 ± 2 kJ/mol

C/C=C(\C[C@]1(C)CO1)[C@@H:1]([CH3:2])[OH:3]>>C/C=C(\CC1(C)CO1)[CH:1]=[O:3].[CH4:2]
broken C1–C2, O3–H4; formed C2–H4
Ea = 377 ± 2 kJ/mol, ΔE +27 ± 2 kJ/mol